Computed reactions, easiest found (gas phase, no zero-point energy; from a machine-learned potential)

**C=C/C=C/C(C)(C)C**
  CC(C)(C)C1C=CC1   barrier 190 ± 1 kJ/mol, ΔE = 50 ± 1 kJ/mol
  C/C=C\C1CC1(C)C   barrier 296 ± 1 kJ/mol, ΔE = 37 ± 1 kJ/mol
  C=CCC1CC1(C)C   barrier 366 ± 8 kJ/mol, ΔE = 46 ± 1 kJ/mol
  C/C=C/C1CC1(C)C   barrier 385 ± 1 kJ/mol, ΔE = 33 ± 1 kJ/mol
  CC(C)(C)C=C1CC1   barrier 403 ± 8 kJ/mol, ΔE = 84 ± 1 kJ/mol